[1,3] hydrogen shift, calculated reaction energy (gas phase, electronic energies; closed-shell steps only; ±0.019 eV)

reaction energy in eV
- CCC(=O)CC=C=CO → CCC(=O)C/C=C\C=O: -1.01
- CS(=O)C1C=N1 → [CH2-][S+](O)C1C=N1: 1.25
- CS(=O)(=O)C1C=N1 → CS(=O)(O)=C1C=N1: 2.56
- CNC(C)CBr → C[NH2+]C(C)[CH-]Br: 2.50
- C[C@H]1O[C@@H](O)SCC1=O → CC1=C(O)CSC(O)O1: 0.37